[4+2] cycloaddition, calculated barrier (electronic energies, gas phase; relative to separate molecules)

barrier in kcal/mol
- N#CCC#N.c1c[nH]cn1 → N#CCC1=N[C@H]2C=N[C@@H]1N2: 35.1 ± 0.7
- C=C1NC(O)O1.CC1=C=NC=C1 → CC1=C[C@H]2N=C1C[C@]21N[C@H](O)O1: 28.4 ± 2.2
- N#CCc1ccco1.c1ccncc1 → N#CCC1=C[C@H]2[C@H]3C=C[C@H](N=C3)[C@H]2O1: 34.5 ± 1.0
- C=CC(=C)C.N#CCCO → CC1=CCN=C(CCO)C1: 33.1 ± 0.7
- N#CCCCl.Oc1ccccc1 → O[C@@]12C=C[C@@H](C=C1)N=C2CCCl: 48.0 ± 0.9
- C=CCCC#N.c1c[nH]cn1 → C=CCCC1=N[C@H]2C=N[C@@H]1N2: 39.9 ± 0.8
- C=C/C=C(/C)O.C=C1C(=O)C1C → C[C@H]1C(=O)[C@@]12CCC=C[C@@]2(C)O: 17.6 ± 0.5
- N#CC[SiH3].Nc1ccccc1 → N[C@@]12C=C[C@@H](C=C1)N=C2C[SiH3]: 49.1 ± 0.8
- C#CC(C)N=O.FC1=CC=CC1 → C[C@H](N=O)C1=C[C@H]2C=C[C@]1(F)C2: 19.1 ± 0.8
- C=P.COc1ccc(CC#N)cc1 → COC1=C[C@H]2CP[C@@H]1C=C2CC#N: 17.2 ± 0.9